Calculated reaction energies (electronic energies, gas phase; products apart; from a machine-learned potential, ±0.02 eV)

reaction, reaction energy (eV)
CC/C(C)=C(\F)S -> CCC(C)C(F)=S | -0.36
CC/C(C)=C(\F)S -> CCC(C)=C=S.F | 0.52
CC/C(C)=C(\F)S -> CC/C(F)=C(\C)S | -0.12